Calculated barriers (gas phase, electronic energies; relative to separate molecules; closed-shell steps only)

CN1CC=C1F.N=Nc1nc(=N)o[nH]1

| product | barrier (kJ/mol) | kind |
|---|---|---|
| N=c1[nH]/c(=N\NCN2CC=C2F)[nH]o1 | 218 ± 4 | addition |

CCCC(=C=O)PO

| product | barrier (kJ/mol) | kind |
|---|---|---|
| CCCC=C=O.O=P | 200 ± 2 |  |
| CCCC1=[PH]2OC12O | 284 ± 3 |  |
| CCCC1=C(O)P1O | 298 ± 2 |  |
| C=CC.OC#CPO | 304 ± 2 | loss of propene |

CO[SiH]1N=COCCO1

| product | barrier (kJ/mol) | kind |
|---|---|---|
| C#N.CO[SiH]1OCCO1 | 171 ± 3 | loss of hydrogen cyanide |
| CO[SiH]1OCCN1C=O | 222 ± 3 | [1,3] shift of a group |
| [C-]#[N+][SiH](OC)OCCO | 256 ± 3 |  |
| CO[Si@@H]1N=CO[C@H](C)O1 | 264 ± 3 |  |
| C=CO[SiH](NC=O)OC | 268 ± 3 |  |
| C=CO[SiH](/N=C\O)OC | 306 ± 3 |  |
| C=CO/C=N\[SiH](O)OC | 311 ± 3 |  |
| C#[N+][SiH]([O-])OC.CC=O | 353 ± 3 | loss of acetaldehyde |

C=C(SC)/C(F)=C/ON

| product | barrier (kJ/mol) | kind |
|---|---|---|
| CSC1=C(F)C(ON)C1 | 143 ± 3 | ring closure (ring of 4) |
| CS/C(C)=C(\F)C1NO1 | 344 ± 3 |  |

C=COC(C)C.N#COC1OP1

| product | barrier (kJ/mol) | kind |
|---|---|---|
| CC(C)O[C@@H](C[C@@H]1OP1)N=C=O | 160 ± 4 |  |

CBOC/C(F)=C1/NCC1=O

| product | barrier (kJ/mol) | kind |
|---|---|---|
| CB1OCC(F)C2=C(CN2)O1 | 95 ± 3 |  |
| CBOC/C(F)=C1\[C]OCN1 | 227 ± 9 | [1,2] shift of a group |
| CB(F)OC/C=C1/NCC1=O | 246 ± 3 |  |
| [CH]N/C(C=O)=C(\F)COBC | 258 ± 3 |  |
| CB1NCC(=O)/C=C(\F)CO1 | 304 ± 3 |  |

C#C/C(CN)=C(\CCN)SC

| product | barrier (kJ/mol) | kind |
|---|---|---|
| C=C1NC/C1=C(/CCN)SC | 330 ± 3 |  |
| CSC(CCN)C1=C=CNC1 | 365 ± 3 |  |

CON(C)PC.FC1=C(N2OO2)C=CO1

| product | barrier (kJ/mol) | kind |
|---|---|---|
| CON(C)[PH](C)=O.O=Nc1ccoc1F | 29 ± 4 |  |
| CON(CC1(F)OCC=C1N1OO1)PC | 252 ± 5 | addition |